Calculated reactions, lowest barriers found (gas phase, electronic energies; relative to separate molecules)

Reactions of CC1=C(N)C1N=S
→ CC(=C=N)/C=N/S: barrier 25 ± 2 kcal/mol, ΔE -37 ± 2 kcal/mol
→ C=C=C(N)/C=N/S: barrier 27 ± 2 kcal/mol, ΔE -27 ± 2 kcal/mol
→ C=C1[C@H]2N(S)[C@@]12N: barrier 38 ± 2 kcal/mol, ΔE 16 ± 2 kcal/mol

Reactions of Br[C@]12C[C@H]1N2.FC12CNN1S2
→ N=C(Br)C/C=N\NCC(F)=S: barrier 37 ± 1 kcal/mol, ΔE -102 ± 1 kcal/mol

Reactions of CN=[N+]=[N-].COC(=O)OCF
→ COC(=O)N(C)/N=N\OCF: barrier 54 ± 1 kcal/mol, ΔE 22 ± 1 kcal/mol
→ COC(N=[N+]=[N-])(OC)OCF: barrier 82 ± 1 kcal/mol, ΔE 10 ± 1 kcal/mol